Calculated relative energies of isomers, eV (electronic energies, gas phase; best shapes found; from a machine-learned potential, ±0.02 eV)

isomer,energy
C=C1NCC(O)=C1C,0.00
C=C=C(C)C(=O)CN,0.84
C=C=C(C)/C(O)=N\C,1.05
C=C=C(C)C1(O)CN1,1.91

isomer,energy
C[Si]1(C)CCCC1OC/C=C\O,0.00
C=CC(OCCC=O)[Si](C)(C)C,0.27
C=CC(OC/C=C\O)[Si](C)(C)C,0.51